Computed reactions, easiest found (electronic energies, gas phase; relative to separate molecules)

product, barrier, reaction energy (kcal/mol)

# CS(=O)CC#N.FB(F)F
C[S+](O)C=C=N[B-](F)(F)F	35.8 ± 0.7	10.6 ± 0.7  (addition)
CS(=O)C=C=[NH+][B-](F)(F)F	87.1 ± 0.7	14.8 ± 0.7  (addition)
# C1=CCC=C1.N#CCc1ccc(N)cc1
N#CCc1ccc(N)cc1C1C=CCC1	48.3 ± 1.1	-20.9 ± 1.1  (addition)
# C1=CCC=C1.N#CCCO
OCCC1=N[C@@H]2C=C[C@H]1C2	28.9 ± 0.7	-5.4 ± 0.7  ([4+2] cycloaddition)
N=C(CCO)C1C=CC=C1	33.8 ± 0.7	-4.6 ± 0.7  (addition)
N#CCCOC1C=CCC1	47.6 ± 0.7	-11.7 ± 0.7  (addition)
OCC=C=NC1CC=CC1	48.5 ± 0.8	11.0 ± 0.7  (addition)
OCC/C=N/C1C=CC=C1	48.8 ± 0.8	0.9 ± 0.7  (addition)
N#C[C@@H](CO)[C@H]1C=CCC1	50.7 ± 2.1	-19.8 ± 0.7  (addition)
N#C[C@@H](CO)[C@@H]1C=CCC1	51.5 ± 2.1	-19.6 ± 0.7  (addition)
N#CCC(O)C1CC=CC1	89.1 ± 1.0	-22.5 ± 0.7  (addition)
N#CC[C@@H](O)[C@H]1C=CCC1	94.1 ± 0.8	-21.9 ± 0.7  (addition)
# C1=CCC=C1.CSCC#N
CSCC1=N[C@@H]2C=C[C@H]1C2	26.0 ± 0.7	-6.5 ± 0.7  ([4+2] cycloaddition)
CSCC(=N)C1C=CC=C1	34.0 ± 0.7	-7.3 ± 0.7  (addition)
C[S+]([CH-]C#N)C1C=CCC1	35.8 ± 0.7	16.0 ± 0.7  (addition)
CS[C@@H](C#N)[C@@H]1C=CCC1	43.1 ± 2.1	-20.8 ± 0.7  (addition)
CSC=C=NC1CC=CC1	43.6 ± 0.8	8.4 ± 0.7  (addition)
CS[C@@H](C#N)[C@H]1C=CCC1	44.2 ± 2.1	-21.0 ± 0.7  (addition)
# C1=CCC=C1.CC(=O)OCC#N
CC(=O)OCC1=N[C@@H]2C=C[C@H]1C2	23.5 ± 0.8	-6.5 ± 0.8  ([4+2] cycloaddition)
CC(=O)OC=C=NC1CC=CC1	46.6 ± 0.9	12.1 ± 0.8  (addition)
CC(=O)O[C@@H](C#N)[C@H]1C=CCC1	52.7 ± 0.8	-22.6 ± 0.8  (addition)
# C1=CCC=C1.COC(=O)CC#N
CO[C@@]1(CC#N)O[C@H]2C=C[C@@H]1C2	32.9 ± 0.8	5.0 ± 0.8  ([4+2] cycloaddition)
COC(=O)C=C=NC1C=CCC1	34.4 ± 0.8	2.3 ± 0.8  (addition)
COC(=O)CC(=N)C1C=CC=C1	34.6 ± 0.8	-9.0 ± 0.8  (addition)
CO/C(=C/C#N)OC1C=CCC1	35.5 ± 0.8	7.0 ± 0.8  (addition)
COC(=O)[C@@H](C#N)[C@@H]1C=CCC1	43.7 ± 0.8	-20.4 ± 0.8  (addition)
N#CCC(=O)OCC1C=CCC1	59.5 ± 0.9	-21.4 ± 0.8  (addition)
COC(O)(CC#N)C1=CCC=C1	77.9 ± 0.9	-3.1 ± 0.8  (addition)
# C1=CCC=C1.N#CCS
SCC1=N[C@@H]2C=C[C@H]1C2	25.6 ± 0.6	-6.3 ± 0.6  ([4+2] cycloaddition)
N#CCSC1C=CCC1	26.5 ± 0.7	-20.7 ± 0.6  (addition)
N=C(CS)C1C=CC=C1	33.5 ± 0.6	-9.9 ± 0.6  (addition)
SC=C=NC1CC=CC1	44.0 ± 0.7	7.3 ± 0.6  (addition)
N#C[C@@H](S)[C@H]1C=CCC1	44.3 ± 2.1	-21.1 ± 0.6  (addition)
# C1=CCC=C1.COCC#N
COCC1=N[C@@H]2C=C[C@H]1C2	26.2 ± 0.7	-5.0 ± 0.7  ([4+2] cycloaddition)
COCC(=N)C1C=CC=C1	33.0 ± 0.7	-7.8 ± 0.7  (addition)
COC=C=NC1C=CCC1	41.2 ± 0.7	12.6 ± 0.7  (addition)
CO[C@@H](C#N)[C@@H]1C=CCC1	47.2 ± 2.1	-22.8 ± 0.7  (addition)
N#CCOCC1C=CCC1	58.0 ± 0.7	-21.5 ± 0.7  (addition)